NC(=O)CC(=O)Cl with 10 partners: lowest computed barriers found (gas phase, electronic energies; reactants and products apart; ±0.7 kcal/mol)

- hydroxylamine → Cl.NC(=O)CC(=O)NO (barrier 2.9 kcal/mol, reaction energy -15.3 kcal/mol)
- formonitrile oxide → N=C(CC(=O)Cl)O/C=N\O (barrier 13.6 kcal/mol, reaction energy -12.9 kcal/mol)
- ethanol → CCOC(=O)CC(N)=O.Cl (barrier 18.3 kcal/mol, reaction energy -17.2 kcal/mol)
- vinyl alcohol → NC(O)(CC=O)CC(=O)Cl (barrier 25.4 kcal/mol, reaction energy -9.4 kcal/mol)
- pyrrole → C1=CCN=C1.N/C(O)=C/C(=O)Cl (barrier 29.5 kcal/mol, reaction energy 16.9 kcal/mol)
- phenol → N[C@@](O)(CC(=O)Cl)[C@@H]1C=CC=CC1=O (barrier 34.7 kcal/mol, reaction energy 15.0 kcal/mol)
- water → NC(=O)CC(O)(O)Cl (barrier 34.9 kcal/mol, reaction energy -11.1 kcal/mol)
- methyl vinyl ether → COC(C)OC(=N)CC(=O)Cl (barrier 37.3 kcal/mol, reaction energy -7.2 kcal/mol)
- cyclopentadiene → NC(=O)[C@@H](C(=O)Cl)[C@@H]1C=CCC1 (barrier 45.7 kcal/mol, reaction energy -21.6 kcal/mol)
- imidazole → NC(=O)CC(O)(Cl)n1ccnc1 (barrier 54.7 kcal/mol, reaction energy -10.0 kcal/mol)